Lowest calculated barriers found (gas phase, no zero-point energy; products apart; closed-shell steps only; ±0.7 kcal/mol)

# C[SiH2]C1(CN)COC=C1F
1. C=N.C[SiH2]C1=C(F)COC1; barrier 51.5 kcal/mol, energy change 18.5 kcal/mol
2. C=[SiH2].NCC1=C(F)COC1; barrier 63.4 kcal/mol, energy change 50.7 kcal/mol
3. C[Si@@H]1C(F)=COC[C@H]1CN; barrier 95.9 kcal/mol, energy change -11.6 kcal/mol
4. C=N.C[SiH2]C1COC=C1F; barrier 98.9 kcal/mol, energy change 23.7 kcal/mol

* * *

# [BH3-]OC(/C=C/CN)=[O+]\C
1. BOC(/C=C/CN)OC; barrier 17.4 kcal/mol, energy change -17.3 kcal/mol  ([1,3] hydrogen shift)
2. [BH3-]O/C(CC1CN1)=[O+]\C; barrier 61.5 kcal/mol, energy change 11.6 kcal/mol

* * *

# C=C1C[C@@](C)(Cl)[C@@H](C)CN1
1. CC1=NC[C@H](C)[C@](C)(Cl)C1; barrier 60.9 kcal/mol, energy change -6.0 kcal/mol  ([1,3] hydrogen shift)
2. C=C(C)NCC(C)C(=C)Cl; barrier 72.7 kcal/mol, energy change 21.0 kcal/mol
3. C[C@@]12C[C@@H](CN1)[C@](C)(Cl)C2; barrier 90.6 kcal/mol, energy change -4.1 kcal/mol